Computed reactions, easiest found (gas phase, electronic energies; reactants and products apart; machine-learned potential)

reaction, barrier, reaction energy (kcal/mol)
CNC(=N)SC=S >> CNC(=S)NC=S  25.3 ± 0.5  -15.9 ± 0.5
CNC(=N)SC=S >> C[NH+]1C(=N)SC1[S-]  26.8 ± 0.5  23.6 ± 0.5
CNC(=N)SC=S >> CNC#N.S=CS  28.5 ± 0.5  17.8 ± 0.5
CNC(=N)SC=S >> CN=C=N.S=CS  30.7 ± 0.5  21.4 ± 0.5
CNC(=N)SC=S >> C/N=C(/N)SC=S  46.8 ± 0.5  1.4 ± 0.5
C=C(C)OCC.CCC(O)SO >> CCOC(C)(C)OSC(O)CC  37.8 ± 0.8  -17.8 ± 0.8
C=C(C)OCC.CCC(O)SO >> CCOC(C)(C)OC(CC)SO  38.4 ± 0.8  -16.3 ± 0.8
C=C(C)OCC.CCC(O)SO >> CCOC(C)(C)[C@@H](C)[C@@H](O)SO  93.3 ± 0.8  -19.2 ± 0.8
N[SiH](CCl)/C(=C\CS)SCO >> C=O.N[SiH](CCl)C(=S)CCS  37.5 ± 0.8  18.3 ± 0.8
N[SiH](CCl)/C(=C\CS)SCO >> N[Si@@H](CCl)[C@]1(SCO)CCS1  52.3 ± 2.2  -4.4 ± 0.8